Computed reactions, easiest found (gas phase, electronic energies; reactants and products apart)

From CC1=C[C@H]2O[C@@]12F
- CC1=C(F)[C@@H]2O[C@H]12: barrier 78 ± 2 kJ/mol; ΔE = +2 ± 2 kJ/mol
- Cc1ccoc1F: barrier 137 ± 9 kJ/mol; ΔE = -250 ± 2 kJ/mol
From C=C=C.C=CC(=C)C
- C=C1CCC=C(C)C1: barrier 109 ± 1 kJ/mol; ΔE = -235 ± 1 kJ/mol
- C=C1CC=C(C)CC1: barrier 109 ± 1 kJ/mol; ΔE = -234 ± 1 kJ/mol
- C=CC1(C)CC(=C)C1: barrier 150 ± 8 kJ/mol; ΔE = -117 ± 1 kJ/mol
- C#CCC(C)C(=C)C: barrier 155 ± 1 kJ/mol; ΔE = -87 ± 1 kJ/mol
- C#CCC(C)(C)C=C: barrier 168 ± 1 kJ/mol; ΔE = -85 ± 1 kJ/mol
- C=C=CC/C(C)=C/C: barrier 295 ± 2 kJ/mol; ΔE = -92 ± 1 kJ/mol
From C=C=CCC(=O)O.C=P
- C=C(/C=C/C(=O)O)PC: barrier 63 ± 3 kJ/mol; ΔE = -194 ± 3 kJ/mol
- CPCC#CCC(=O)O: barrier 63 ± 3 kJ/mol; ΔE = -131 ± 3 kJ/mol
- C#CC(CC(=O)O)PC: barrier 67 ± 3 kJ/mol; ΔE = -120 ± 3 kJ/mol
- C=C(/C=C/C(=O)O)CP: barrier 77 ± 3 kJ/mol; ΔE = -179 ± 3 kJ/mol
- O=C(O)CC#CCCP: barrier 88 ± 3 kJ/mol; ΔE = -106 ± 3 kJ/mol
- C#CC(CP)CC(=O)O: barrier 92 ± 3 kJ/mol; ΔE = -99 ± 3 kJ/mol
- C=C=CCC(=O)OPC: barrier 145 ± 3 kJ/mol; ΔE = -139 ± 3 kJ/mol
From C=C=COC(C)=O.S
- C=C=CO.CC(=O)S: barrier 184 ± 2 kJ/mol; ΔE = +26 ± 2 kJ/mol